Isomers by computed energy, eV (gas phase, electronic energies; best shapes found; machine-learned potential, ±0.03 eV)

C[C@@H]1[C@@H](N)C(=O)N(C)[C@H]1O < C/N=C1\O[C@H](O)[C@H](C)[C@H]1N < CCC(N)/C(=N/C)OC=O < C/N=C(\O)[C@H](N)[C@@H](C)C=O < CN[C@@]1(O)OC=C(C)[C@H]1N
0.00, 0.76, 0.99, 1.10, 1.22

N=C1CCC=[NH+][N-]1 < N=C1CCC2NN12 < NC1=[N+]2[N-]C2CC1
0.00, 0.24, 2.38

OC1(Br)C=COC1 < O[C@H]1C=CO[C@H]1Br < O=C/C=C(/Br)CO
0.00, 0.08, 0.20

C=C(CCC(C)=O)NC < C/N=C1/CCC(C)OC1 < C=NC(=C)CCC(C)O < C=CCC/C(CO)=N/C < C=COC/C(CC)=N\C
0.00, 0.26, 0.64, 0.94, 1.12